Isomers, calculated energies in kcal/mol (gas phase, electronic energies; best shapes found; ±0.5 kcal/mol)

isomer,energy
CNC(=N)/C=N/N,0
CNC(=N)[C]NN,32
CNC1=NC1NN,33
C/N=C1\[N-]C1[NH2+]N,67

---

isomer,energy
C/C=C1\SCCC1(C)C,0
C=CC(C)(C)C(=S)CC,22
C=CC(C)(C)/C(S)=C/C,23